Calculated start, saddle point and product (gas phase, electronic energies; ±0.02 eV)

CC(N)COC(=O)F → C[C@H]1CO[C@@](O)(F)N1

Start (Å)
C 1.21 -1.10 -0.89
C -0.22 -0.66 -0.60
N -0.43 0.65 -1.20
C -0.49 -0.58 0.89
O 0.37 0.40 1.50
C -0.16 1.60 1.65
O -1.27 1.96 1.46
F 0.78 2.40 2.12
H 1.38 -1.16 -1.97
H 1.40 -2.09 -0.47
H 1.91 -0.39 -0.47
H -0.91 -1.43 -0.98
H -1.38 0.98 -1.05
H -0.26 0.62 -2.19
H -0.24 -1.52 1.37
H -1.52 -0.32 1.09

Saddle point (Å), 1.76 eV above the start
C 1.13 -1.14 -0.90
C -0.25 -0.66 -0.47
N -0.37 0.81 -0.63
C -0.48 -0.79 1.04
O 0.19 0.33 1.59
C -0.19 1.41 0.80
O -1.38 1.91 0.93
F 0.84 2.29 0.84
H 1.31 -0.92 -1.95
H 1.20 -2.21 -0.76
H 1.89 -0.65 -0.29
H -1.04 -1.15 -1.04
H -1.40 1.39 -0.30
H 0.25 1.20 -1.33
H -0.02 -1.69 1.45
H -1.54 -0.76 1.29

Product (Å), 0.23 eV from the start
C 1.21 -1.20 -0.88
C -0.17 -0.71 -0.51
N -0.32 0.74 -0.69
C -0.45 -0.85 0.99
O 0.07 0.36 1.54
C -0.26 1.34 0.62
O -1.46 1.91 0.98
F 0.71 2.29 0.66
H 1.44 -0.96 -1.92
H 1.28 -2.28 -0.77
H 1.96 -0.74 -0.24
H -0.93 -1.24 -1.09
H -1.89 2.17 0.17
H 0.43 1.12 -1.25
H 0.07 -1.68 1.46
H -1.52 -0.91 1.20

Changing bonds at start, saddle and product (Å; atoms numbered as listed): N3–H13 1.01, 1.24, 2.29; N3–C6 3.01, 1.56, 1.45; O7–H13 2.70, 1.33, 0.96


C/C=C/C(=S)C=O → CC1C=C([S-])C=[O+]1 (ring closure (ring of 5))

Start (Å)
C 0.50 -0.32 -2.18
C -0.07 -0.13 -0.82
C 0.69 0.07 0.28
C 0.19 0.30 1.62
S 1.18 0.64 2.88
C -1.27 0.22 1.96
O -2.10 -0.38 1.31
H 1.58 -0.27 -2.17
H 0.18 -1.28 -2.59
H 0.12 0.45 -2.86
H -1.15 -0.16 -0.71
H 1.77 0.10 0.18
H -1.52 0.72 2.91

Saddle point (Å), 1.41 eV above the start
C 0.05 -0.71 -1.82
C -0.22 0.21 -0.68
C 0.82 0.65 0.19
C 0.47 0.69 1.55
S 1.24 1.18 2.94
C -0.79 -0.05 1.66
O -1.27 -0.59 0.65
H 0.88 -1.38 -1.60
H -0.84 -1.29 -2.06
H 0.30 -0.11 -2.70
H -1.09 0.85 -0.82
H 1.84 0.68 -0.14
H -1.30 -0.15 2.61

Product (Å), 0.86 eV from the start
C -0.01 -0.89 -1.58
C -0.38 0.23 -0.63
C 0.73 0.86 0.11
C 0.57 0.67 1.49
S 1.43 1.08 2.88
C -0.64 -0.07 1.56
O -1.21 -0.35 0.44
H 0.58 -1.64 -1.07
H -0.90 -1.35 -2.00
H 0.58 -0.47 -2.40
H -1.05 0.95 -1.12
H 1.54 1.38 -0.37
H -1.13 -0.41 2.46

Bond lengths, start to saddle to product (Å; atoms in order): C2–O7 2.95, 1.87, 1.47